Computed barriers for different R in [R]CC=C ([1,3] hydrogen shift) (electronic energies, gas phase; closed-shell steps only; lowest routes found)

R = fluoro: C=CCF → C/C=C/F

| R | barrier (kcal/mol) | reaction energy (kcal/mol) |
|---|---|---|
| amino | 74.1 ± 0.3 | -6.2 ± 0.3 |
| fluoro | 77.1 ± 0.3 | -2.5 ± 0.3 |
| 2-furyl | 77.3 ± 0.3 | -5.8 ± 0.3 |
| 4-pyridyl | 77.8 ± 0.6 | -4.6 ± 0.6 |
| trifluoromethoxy | 77.8 ± 0.6 | -2.1 ± 0.6 |
| methylsulfinyl | 81.2 ± 0.4 | -1.7 ± 0.4 |
| ethyl | 82.4 ± 0.2 | -2.2 ± 0.2 |
| isopropyl | 82.7 ± 0.2 | -2.0 ± 0.2 |